Calculated reaction energies (gas phase, electronic energies; reactants and products apart; closed-shell steps only; from a machine-learned potential)

**CN(O)/C=C\O.NB1CCN1**

| product | reaction energy (kcal/mol) |
|---|---|
| CCNB(N)O/C=C\N(C)O | -49 ± 1 |

---

**CC(C)=C(S)C1(NO)CC1=O**

| product | reaction energy (kcal/mol) |
|---|---|
| CC(C)=C(S)C(=N)CC(=O)O | -83 ± 1 |
| CC(C)C(=[SH+])C1(N[O-])CC1=O | 42 ± 2 |

---

**CC(=C=C=O)SBO**

| product | reaction energy (kcal/mol) |
|---|---|
| CC(=S)C#COBO | 6 ± 1 |
| CC=C=C=O.O[B-]#[S+] | 17 ± 1 |
| CC1=C=COB(O)S1 | -17 ± 1 |
| CC1C#COB(O)S1 | 10 ± 1 |
| CC1(C#CO)SB1O | 24 ± 1 |

---

**C[C@H]1C[C@@H]2C[C@@]1(P)C2**

| product | reaction energy (kcal/mol) |
|---|---|
| C=CCC(C)C(=C)P | 9 ± 1 |
| C[C@H]1CC(=P)[C@@H](C)C1 | -13 ± 1 |
| C[C@@H]1CC(=P)[C@@H](C)C1 | -12 ± 1 |
| CCCC1CC(=P)C1 | 10 ± 1 |
| C[C@H]1C[C@H]2CP[C@@H]1C2 | -26 ± 1 |

---

**NCSC(=O)F**

| product | reaction energy (kcal/mol) |
|---|---|
| C=N.OC(F)=S | 35 ± 1 |
| NCOC(F)=S | 13 ± 1 |
| C=S.NC(=O)F | 15 ± 1 |
| F.O=C1NCS1 | 10 ± 1 |
| OC1(F)NCS1 | 21 ± 1 |

---

**C=C(N)BCN.CCC(N)(F)P1OS1**

| product | reaction energy (kcal/mol) |
|---|---|
| CC[C@](F)(NC[C@@H](N)BCN)P1OS1 | -3 ± 1 |